Easiest reactions found, calculated (electronic energies, gas phase; products apart; closed-shell steps only; ±0.6 kcal/mol)

reaction, barrier, reaction energy (kcal/mol)
C=C=CCN1COC1>>C=C=CCN=C.C=O  40.5  +3.1
C=C=CCN1COC1>>C=C1COCN2CC12  62.2  -30.1
CCN1CC=CCC1>>C=CC=C.C=NCC  59.6  +33.6
CCN1CC=CCC1>>C=CCCC/N=C/C  64.2  +8.3
CCN1CC=CCC1>>CC[NH+]1CC=C[CH-]C1  65.2  +51.1